Loss of acetaldehyde: 10 computed examples (electronic energies, gas phase; products apart; closed-shell steps only; machine-learned potential)

barrier, reaction energy in kcal/mol
- CC(O)P(C#N)CO → CC=O.N=C=PCO: 43.4 ± 0.6, 36.2 ± 0.6
- C=C(O)C(=C)CC(C)O → C=C(C)C(=C)O.CC=O: 45.2 ± 0.4, 14.3 ± 0.4
- CCOC1CN=CC=N1 → C1=NCC=NC1.CC=O: 46.1 ± 0.6, 7.6 ± 0.6
- CC(=O)C(C)(N)C(=O)N(C)S → C/C(N)=C(/[O-])[N+](C)=S.CC=O: 51.8 ± 0.8, 38.0 ± 0.8
- C=C/C(OCC)=C(/C)OC → CC=C=C(C)OC.CC=O: 63.0 ± 0.4, 16.6 ± 0.4
- C1CSSCO1 → C=S=S.CC=O: 83.2 ± 0.4, 28.6 ± 0.4
- C=C([SiH3])CCC(C)O → C=C([SiH3])CC.CC=O: 90.4 ± 0.6, 14.0 ± 0.6
- C[C@H](O)CC[C@@]1(CN)CN1 → CC=O.CCC1(CN)CN1: 94.3 ± 0.7, 14.1 ± 0.7
- C=C=C(N)C[C@](C)(Cl)[C@H](C)O → C=C=C(N)CC(C)Cl.CC=O: 94.7 ± 0.8, 16.4 ± 0.8
- CC[C@](C)(F)[C@@H](C)O → CC=O.CCC(C)F: 94.9 ± 0.6, 17.0 ± 0.6